Isomers by computed energy, eV (gas phase, no zero-point energy; best shapes found; machine-learned potential, ±0.03 eV)

isomer,energy
CC(C)=CC=S=S,0.00
CC(C)=C(S)C=S,0.02
CC(C)=C=CSS,0.66
C#CC(C)(C)SS,0.78

isomer,energy
CC1C=C(S)C(=O)OC1,0.00
CC1COC(=O)C(=S)C1,0.32
C=C(C)/C=C(/S)C(=O)O,0.45
CC1=CC(S)=C(O)OC1,0.70
C/C(=C/C(S)=C=O)CO,1.48
C[C@@H]1CO[C@]2(O)C(=S)[C@H]12,2.12
C[C@@H]1CO[C@@]2(O)C(=S)[C@@H]12,2.13